Computed reactions, easiest found (electronic energies, gas phase; reactants and products apart)

Start: CC(O)(O)c1cccs1
- CC(=O)c1cccs1.O: barrier 43.1 ± 0.6 kcal/mol   ΔE = 3.9 ± 0.6 kcal/mol
- C=C(O)c1cccs1.O: barrier 66.8 ± 0.7 kcal/mol   ΔE = 17.8 ± 0.6 kcal/mol
- C[C@@]1(O)O[C@]12CC=CS2: barrier 69.0 ± 0.6 kcal/mol   ΔE = 30.6 ± 0.6 kcal/mol
- CC(=O)O.c1ccsc1: barrier 70.9 ± 0.6 kcal/mol   ΔE = -1.3 ± 0.6 kcal/mol
- C.O=C(O)c1cccs1: barrier 80.2 ± 0.6 kcal/mol   ΔE = -5.4 ± 0.6 kcal/mol
- C[C@@]1(O)O[C@@]12C=CCS2: barrier 83.8 ± 0.6 kcal/mol   ΔE = 30.2 ± 0.6 kcal/mol
- OC1(O)CC12C=CCS2: barrier 89.6 ± 0.6 kcal/mol   ΔE = 33.7 ± 0.6 kcal/mol
Start: C/N=N\CCCl.CC1O[SiH2]S1
- CNN(CCCl)[Si@@H]1O[C@H](C)S1: barrier 33.8 ± 0.8 kcal/mol   ΔE = -48.4 ± 0.8 kcal/mol
Start: OC(O)(CS)c1cccs1
- O.O=C(CS)c1cccs1: barrier 47.7 ± 0.7 kcal/mol   ΔE = 8.0 ± 0.7 kcal/mol
- C=S.OC(O)=C1CC=CS1: barrier 53.4 ± 0.7 kcal/mol   ΔE = 51.2 ± 0.7 kcal/mol
- OC1(O)CSC12C=CCS2: barrier 59.4 ± 0.7 kcal/mol   ΔE = 16.7 ± 0.7 kcal/mol
- OC1(O)CSC12CC=CS2: barrier 63.5 ± 2.1 kcal/mol   ΔE = 19.6 ± 0.7 kcal/mol
- O.O/C(=C\S)c1cccs1: barrier 64.2 ± 0.7 kcal/mol   ΔE = 15.1 ± 0.7 kcal/mol
- O=C(O)CS.c1ccsc1: barrier 73.2 ± 0.7 kcal/mol   ΔE = 4.2 ± 0.7 kcal/mol
- CS.O=C(O)c1cccs1: barrier 81.0 ± 0.7 kcal/mol   ΔE = 0.0 ± 0.7 kcal/mol
Start: CC1C=NC1=S.CCN1C=C1Cl
- CCN1[C@@H]2SC3=N[C@H]([C@@H]3C)[C@@]21Cl: barrier 13.4 ± 0.9 kcal/mol   ΔE = -40.8 ± 0.8 kcal/mol